Calculated reaction path (gas phase, electronic energies; machine-learned potential, ±0.6 kcal/mol)

C=C1N[C@H](C)C(=O)[C@@H]1C → C=C1[NH2+]C(C)C([O-])=C1C (hydrogen shift)

Reactant (Å):
C -0.616 2.270 -0.152
C -0.038 1.090 -0.389
N -0.346 0.208 -1.430
C -0.075 -1.177 -1.059
C -1.311 -1.980 -0.679
C 0.847 -1.020 0.145
O 1.282 -1.934 0.800
C 1.077 0.460 0.402
C 1.179 0.815 1.871
H -1.433 2.632 -0.761
H -0.261 2.900 0.648
H -1.222 0.379 -1.899
H 0.471 -1.692 -1.851
H -1.870 -1.472 0.106
H -1.963 -2.108 -1.543
H -1.015 -2.963 -0.318
H 2.022 0.693 -0.104
H 0.233 0.629 2.377
H 1.439 1.863 2.001
H 1.947 0.206 2.343

Transition state (Å), 62.6 kcal/mol above it:
C -1.040 1.993 0.074
C -0.195 0.989 -0.129
N -0.051 0.253 -1.391
C 0.001 -1.181 -0.995
C -1.357 -1.773 -0.683
C 0.871 -1.041 0.270
O 1.384 -1.991 0.837
C 0.929 0.373 0.571
C 1.531 0.887 1.836
H -1.735 2.307 -0.690
H -1.031 2.525 1.014
H -0.657 0.506 -2.163
H 0.527 -1.745 -1.762
H -1.883 -1.160 0.048
H -1.972 -1.867 -1.577
H -1.210 -2.764 -0.256
H 1.170 0.462 -1.002
H 0.807 0.879 2.655
H 1.900 1.905 1.723
H 2.359 0.244 2.127

Product (Å), at 27.4 kcal/mol:
C -0.299 2.466 -0.175
C -0.023 1.151 -0.045
N -0.486 0.254 -1.162
C 0.075 -1.121 -0.925
C -0.987 -2.190 -1.019
C 0.686 -1.005 0.480
O 1.157 -2.010 1.019
C 0.597 0.329 0.907
C 1.141 0.838 2.195
H -0.817 2.853 -1.041
H -0.005 3.155 0.600
H -1.502 0.225 -1.155
H 0.867 -1.283 -1.655
H -1.814 -1.963 -0.345
H -1.368 -2.320 -2.032
H -0.540 -3.123 -0.685
H -0.195 0.648 -2.053
H 0.364 1.290 2.815
H 1.910 1.597 2.033
H 1.585 0.010 2.744

Changing bonds at start, saddle and product (Å; atoms numbered as listed): C8-H17 1.10, 1.59, 3.08; N3-H17 2.76, 1.30, 1.02